COC(=O)C(C)=C=O with 9 partners: lowest calculated barriers found (electronic energies, gas phase; relative to separate molecules)

| partner | products | barrier (eV) | reaction energy (eV) |
|---|---|---|---|
| methanol | COC(=O)/C(C)=C(\O)OC | -0.05 ± 0.02 | -0.85 ± 0.02 |
| dimethylborane | COC(=O)C(C)(C=O)B(C)C | 0.26 ± 0.03 | -1.26 ± 0.03 |
| N,N-dimethylvinylamine | COC1=C(C)C(=O)CC(N(C)C)O1 | 0.53 ± 0.04 | -0.87 ± 0.04 |
| silane | CO/C(O[SiH3])=C(\C)C=O | 0.64 ± 0.03 | -1.05 ± 0.03 |
| hydrogen chloride | COC(O)(Cl)C(C)=C=O | 0.88 ± 0.03 | +0.54 ± 0.03 |
| pyrrole | COC1=C(C)C(=O)[C@H]2C=CN[C@H]2O1 | 1.07 ± 0.04 | +0.11 ± 0.04 |
| vinyl alcohol | COC(=O)C(C)C(=O)CC=O | 1.15 ± 0.02 | -1.28 ± 0.02 |
| furan | COC1=C(C)C(=O)[C@H]2OC=C[C@H]2O1 | 1.28 ± 0.03 | +0.07 ± 0.02 |
| phenol | COC(=O)[C@H](C)C(=O)[C@H]1C=CC=CC1=O | 1.46 ± 0.03 | -0.16 ± 0.03 |